Lowest calculated barriers found (gas phase, electronic energies; products apart; closed-shell steps only; from a machine-learned potential)

{"reactant": "C=C(COCO)C(C)O", "reactions_ev": [{"product": "C=C(CO)C(C)O.C=O", "reaction_energy": 0.72, "barrier": 2.14, "error": 0.02, "type": "loss of formaldehyde"}, {"product": "C=CC(=C)COCO.O", "reaction_energy": 0.52, "barrier": 3.09, "error": 0.02, "type": "loss of water"}, {"product": "C[C@H]1O[C@]1(C)COCO", "reaction_energy": 0.3, "barrier": 3.1, "error": 0.02}, {"product": "C=C(C=O)C(C)O.CO", "reaction_energy": 0.36, "barrier": 3.34, "error": 0.02, "type": "loss of methanol"}, {"product": "C=CCOCO.CC=O", "reaction_energy": 0.69, "barrier": 3.98, "error": 0.02, "type": "loss of acetaldehyde"}, {"product": "C=CCOCO.C=CO", "reaction_energy": 1.09, "barrier": 4.62, "error": 0.02}]}

{"reactant": "C=C(/C=C/C)OC/C=C/C", "reactions_ev": [{"product": "C=CC(C)CC(=O)/C=C/C", "reaction_energy": -0.75, "barrier": 1.26, "error": 0.02, "type": "[3,3] sigmatropic shift"}, {"product": "C=C1C=C(C)C(C)CCO1", "reaction_energy": -0.65, "barrier": 4.41, "error": 0.02}]}

{"reactant": "CC(C)C([SiH3])C=O", "reactions_ev": [{"product": "CC(C)/C=C/O[SiH3]", "reaction_energy": -0.53, "barrier": 1.27, "error": 0.02, "type": "[1,3] shift of a group"}, {"product": "CC(C)/C([SiH3])=C/O", "reaction_energy": 0.27, "barrier": 2.71, "error": 0.02, "type": "[1,3] hydrogen shift"}, {"product": "CC(C)C=C=O.[SiH4]", "reaction_energy": 1.28, "barrier": 2.78, "error": 0.02}, {"product": "C=O.CC(C)C=[SiH2]", "reaction_energy": 2.17, "barrier": 2.92, "error": 0.02, "type": "loss of formaldehyde"}, {"product": "CC(C)O/C=C\\[SiH3]", "reaction_energy": 0.52, "barrier": 3.72, "error": 0.02, "type": "[1,3] shift of a group"}]}

{"reactant": "COC(=S)OCO", "reactions_ev": [{"product": "C=O.COC(=O)S", "reaction_energy": 0.49, "barrier": 1.04, "error": 0.02, "type": "loss of formaldehyde"}, {"product": "COC(=O)SCO", "reaction_energy": -0.45, "barrier": 1.96, "error": 0.02, "type": "[1,3] shift of a group"}, {"product": "C=O.COC(O)=S", "reaction_energy": 0.72, "barrier": 2.39, "error": 0.02, "type": "loss of formaldehyde"}, {"product": "CSC(=O)OCO", "reaction_energy": -0.71, "barrier": 2.47, "error": 0.02, "type": "[1,3] shift of a group"}, {"product": "COC1(S)OCO1", "reaction_energy": 1.12, "barrier": 2.67, "error": 0.02}]}

{"reactant": "C#CC(=C)P(C)N", "reactions_ev": [{"product": "C=C=C=C.C=PN", "reaction_energy": 1.64, "barrier": 2.24, "error": 0.02}, {"product": "C#CC=C.CP=N", "reaction_energy": 1.5, "barrier": 3.59, "error": 0.02}, {"product": "CC1=C=CNP1C", "reaction_energy": 0.81, "barrier": 3.75, "error": 0.02}]}

{"reactant": "CC1=C(C(O)(Br)CN)C1(C)C", "reactions_ev": [{"product": "Br.CC1=C(C(=O)CN)C1(C)C", "reaction_energy": 0.52, "barrier": 1.14, "error": 0.03, "type": "loss of hydrogen bromide"}, {"product": "Br.C=C1/C(=C(/O)CN)C1(C)C", "reaction_energy": 0.79, "barrier": 1.21, "error": 0.03, "type": "loss of hydrogen bromide"}, {"product": "C=C=C(C(C)C)C(O)(Br)CN", "reaction_energy": -0.61, "barrier": 3.01, "error": 0.09}, {"product": "C=C1/C(=C(/Br)CN)C1(C)C.O", "reaction_energy": 0.69, "barrier": 3.05, "error": 0.03, "type": "loss of water"}]}

{"reactant": "C=C1[BH2-][NH2+]C(=C)C1", "reactions_ev": [{"product": "C=C1CC2C[BH-]2[NH2+]1", "reaction_energy": 0.08, "barrier": 3.35, "error": 0.09}, {"product": "BC(=C)CC(C)=N", "reaction_energy": 0.5, "barrier": 3.36, "error": 0.02}, {"product": "[BH2-]1[NH2+][C@]23CC[C@@]12C3", "reaction_energy": 1.73, "barrier": 3.42, "error": 0.09}]}

{"reactant": "COC(=C=C(C)N)C(C)C", "reactions_ev": [{"product": "CC(=N)C#CC(C)C.CO", "reaction_energy": 0.69, "barrier": 2.09, "error": 0.03, "type": "loss of methanol"}, {"product": "C=O.CC(C)C#CC(C)N", "reaction_energy": 0.82, "barrier": 2.24, "error": 0.03, "type": "loss of formaldehyde"}, {"product": "C/C(N)=C(/C)C(=O)C(C)C", "reaction_energy": -1.62, "barrier": 2.72, "error": 0.03, "type": "[1,3] shift of a group"}, {"product": "C=C(N)C#CC(C)C.CO", "reaction_energy": 0.87, "barrier": 2.72, "error": 0.03, "type": "loss of methanol"}]}